Lowest calculated barriers found (gas phase, electronic energies; products apart; closed-shell steps only)

From CC#CCC(=O)SC

| product | barrier (kcal/mol) | reaction energy (kcal/mol) | kind |
|---|---|---|---|
| CC#C/C=C(/O)SC | 65.3 ± 0.6 | 16.6 ± 0.6 | [1,3] hydrogen shift |
| CC#CCC(=S)OC | 65.5 ± 0.6 | 14.9 ± 0.6 | [1,3] shift of a group |
| CSc1ccc(C)o1 | 68.4 ± 0.6 | -20.4 ± 0.6 |  |
| CC#C/C=C(\O)SC | 69.7 ± 0.6 | 12.7 ± 0.6 | [1,3] hydrogen shift |
| C=C=C(C)C(=O)SC | 70.9 ± 0.6 | -1.8 ± 0.6 | [1,3] shift of a group |
| CSC1C=C=C(C)O1 | 75.9 ± 0.6 | 46.8 ± 0.6 |  |
| CC1=C2CC2(O)SC1 | 83.3 ± 0.6 | 30.9 ± 0.6 |  |
| C=S.CC#CCC=O | 121.3 ± 0.6 | 40.1 ± 0.6 |  |


From CC#CCSC(=O)Cc1cccs1

| product | barrier (kcal/mol) | reaction energy (kcal/mol) | kind |
|---|---|---|---|
| C=C=C(C)OC(=S)Cc1cccs1 | 47.0 ± 0.9 | 15.6 ± 0.9 | [3,3] sigmatropic shift |
| CC1=C=CSC(=O)CC12CC=CS2 | 59.9 ± 0.9 | 12.2 ± 0.9 |  |
| CC#C[C@@H]1SC(=O)C[C@@H]2C=C[C@@H]1S2 | 89.7 ± 0.9 | 62.7 ± 0.9 |  |


From Nc1ccc(CC(=O)SCS)cc1

| product | barrier (kcal/mol) | reaction energy (kcal/mol) | kind |
|---|---|---|---|
| C=S.Nc1ccc(CC(O)=S)cc1 | 32.1 ± 0.9 | 30.2 ± 0.9 |  |
| Nc1ccc(CC2(O)SCS2)cc1 | 50.1 ± 0.9 | 10.5 ± 0.9 |  |
| C=S.Nc1ccc(CC(=O)S)cc1 | 52.9 ± 0.9 | 28.0 ± 0.9 |  |
| NC1=C[C@@H]2SCSC(=O)C[C@H]2C=C1 | 61.9 ± 1.0 | 22.7 ± 0.9 |  |
| Nc1ccc(C=C=O)cc1.SCS | 69.6 ± 0.9 | 34.7 ± 0.9 |  |
| N=C1C=CC(CC(=O)SCS)=CC1 | 90.2 ± 0.9 | 27.4 ± 0.9 |  |


From NC(=O)CSC(=O)CC1CC1

| product | barrier (kcal/mol) | reaction energy (kcal/mol) | kind |
|---|---|---|---|
| N=C(O)CSC(=O)CC1CC1 | 48.2 ± 0.8 | 13.7 ± 0.8 | [1,3] hydrogen shift |
| NC1(O)CS/C(=C/C2CC2)O1 | 52.5 ± 0.8 | 25.3 ± 0.8 |  |
| N=C1CSC(O)(CC2CC2)O1 | 60.5 ± 0.8 | 20.7 ± 0.8 |  |
| C=C(C)CC(=O)SCC(N)=O | 70.9 ± 2.1 | -8.0 ± 0.8 |  |
| N=C=O.[CH2-]/[S+]=C(\O)CC1CC1 | 73.9 ± 0.8 | 75.5 ± 0.8 | loss of isocyanic acid |
| C/C=C/CC(=O)SCC(N)=O | 74.8 ± 2.2 | -4.8 ± 0.8 |  |
| [NH3+]/C([O-])=C\SC(=O)CC1CC1 | 75.0 ± 0.8 | 37.0 ± 0.8 | [1,3] hydrogen shift |
| CSC(=O)CC1CC1.N=C=O | 88.2 ± 0.8 | 17.6 ± 0.8 | loss of isocyanic acid |
| NC(=O)CSCC1CC1.[C-]#[O+] | 90.5 ± 0.8 | 13.9 ± 0.8 | loss of carbon monoxide |
| CC1CC1.O=C1CSC(=O)N1 | 93.6 ± 0.8 | 3.2 ± 0.8 |  |


From CSC(=O)CC1CO1

| product | barrier (kcal/mol) | reaction energy (kcal/mol) | kind |
|---|---|---|---|
| CSC(=O)/C=C/CO | 55.5 ± 0.6 | -12.3 ± 0.6 |  |
| CSC(=O)/C=C\CO | 56.2 ± 0.6 | -12.1 ± 0.6 |  |
| C=CCOC(=O)SC | 58.1 ± 0.6 | -15.8 ± 0.6 |  |
| CSC(=O)CCC=O | 60.4 ± 2.1 | -23.9 ± 0.6 |  |
| CSC(=O)CC(C)=O | 60.8 ± 2.1 | -28.3 ± 0.6 |  |
| CS.O=C=CC1CO1 | 68.0 ± 0.6 | 35.9 ± 0.6 | loss of methanethiol |
| CS/C(O)=C\C1CO1 | 69.7 ± 0.6 | 19.1 ± 0.6 | [1,3] hydrogen shift |


From CC(=O)SCC(F)(F)F

| product | barrier (kcal/mol) | reaction energy (kcal/mol) | kind |
|---|---|---|---|
| CC(=S)OCC(F)(F)F | 66.0 ± 0.6 | 14.1 ± 0.6 | [1,3] shift of a group |
| C=C=O.FC(F)(F)CS | 69.2 ± 0.6 | 34.5 ± 0.6 | loss of ketene |
| C=C(O)SCC(F)(F)F | 71.8 ± 0.6 | 20.6 ± 0.6 | [1,3] hydrogen shift |
| CC(=O)SC=C(F)F.F | 74.7 ± 0.6 | 31.9 ± 0.6 | loss of hydrogen fluoride |
| CC(=O)SC(F)(F)CF | 87.2 ± 0.6 | 19.8 ± 0.6 |  |
| CC=O.FC(F)(F)C=S | 123.4 ± 0.6 | 41.9 ± 0.6 | loss of acetaldehyde |


From CC(=O)CC(=O)SCC#N

| product | barrier (kcal/mol) | reaction energy (kcal/mol) | kind |
|---|---|---|---|
| CC1(O)CC(=O)SC=C=N1 | 50.3 ± 0.7 | 34.6 ± 0.7 |  |
| CC(=O)/C=C(\O)SCC#N | 63.2 ± 0.7 | 3.3 ± 0.7 | [1,3] hydrogen shift |
| C=C(O)SCC#N.C=C=O | 67.0 ± 0.7 | 45.4 ± 0.7 | loss of ketene |
| C=C(O)CC(=O)SCC#N | 71.1 ± 0.7 | 10.9 ± 0.7 | [1,3] hydrogen shift |
| CC(=O)CC=O.N#CC=S | 119.8 ± 0.7 | 37.9 ± 0.7 |  |


From CSC(=O)CC(C)(C)C

| product | barrier (kcal/mol) | reaction energy (kcal/mol) | kind |
|---|---|---|---|
| COC(=S)CC(C)(C)C | 64.2 ± 0.6 | 14.1 ± 0.6 | [1,3] shift of a group |
| C=C(C)C.C=C(O)SC | 66.0 ± 0.6 | 44.6 ± 0.6 |  |
| CC(C)(C)C=C=O.CS | 66.7 ± 0.6 | 36.1 ± 0.6 | loss of methanethiol |
| CS/C(O)=C/C(C)(C)C | 73.5 ± 0.6 | 22.1 ± 0.6 | [1,3] hydrogen shift |
| CSCC(=O)C(C)(C)C | 94.1 ± 2.1 | 9.2 ± 0.6 |  |
| C=S.CC(C)(C)CC=O | 121.8 ± 0.6 | 41.0 ± 0.6 |  |